Loss of hydrogen fluoride: 6 computed examples (gas phase, no zero-point energy; products apart, ions in contact; closed-shell steps only; from a machine-learned potential, ±3 kJ/mol)

barrier, reaction energy in kJ/mol
NC1(F)CCCO1>>F.N=C1CCCO1  134  47
CNC(F)(CBr)CCF>>CN/C(=C/CF)CBr.F  154  65
CN/N=N\P(F)COC>>C/N=N/N=P/COC.F  161  171
BC(C)C(F)(F)N=C(C)C>>BC(C)/C(F)=N/C(=C)C.F  213  74
C=C(O)C(C#N)CF>>C=C(O)C(=C)C#N.F  260  23
O=C([O-])CCOC(F)(F)F>>F.[O-]C1=CCOC(F)(F)O1  303  40